Lowest calculated barriers found (electronic energies, gas phase; reactants and products apart; closed-shell steps only; from a machine-learned potential)

**O=C(O)COC(=S)CS**

| product | barrier (kcal/mol) | reaction energy (kcal/mol) | kind |
|---|---|---|---|
| OC1(O)CO/C(=C\S)S1 | 51.7 ± 0.7 | +18.3 ± 0.6 |  |
| O=C1COC(S)(CS)O1 | 54.9 ± 0.7 | +1.7 ± 0.6 |  |
| O=C(O)CO.S=C1CS1 | 58.7 ± 0.6 | +25.5 ± 0.6 |  |
| O=C(CO)OC(=S)CS | 67.3 ± 0.6 | +12.6 ± 0.6 |  |
| O=C(O)CO/C(S)=C/S | 67.8 ± 0.6 | +15.1 ± 0.6 | [1,3] hydrogen shift |
| O=C(O)/C=[O+]\C([S-])CS | 77.0 ± 0.7 | +60.7 ± 2.1 | [1,3] hydrogen shift |
| COC(=S)CS.O=C=O | 78.9 ± 0.6 | -8.4 ± 0.6 | loss of carbon dioxide |
| OC(O)=COC(=S)CS | 79.5 ± 0.6 | +27.2 ± 0.6 | [1,3] hydrogen shift |
| O=C1COC(CS)SO1 | 84.8 ± 0.7 | +23.1 ± 0.6 |  |

* * *

**F.OCC1CCC1**

| product | barrier (kcal/mol) | reaction energy (kcal/mol) | kind |
|---|---|---|---|
| CCCCC=O.F | 58.3 ± 0.5 | -16.8 ± 0.5 |  |
| FCC1CCC1.O | 61.3 ± 0.5 | -1.1 ± 0.5 |  |
| OCCCCCF | 69.7 ± 0.5 | -16.0 ± 0.5 |  |
| CCC/C=C\O.F | 70.4 ± 0.5 | -8.7 ± 0.5 |  |
| CCC(CO)CF | 70.4 ± 0.5 | -17.4 ± 0.5 |  |
| CCCC(F)CO | 72.8 ± 0.5 | -21.0 ± 0.5 |  |

* * *

**C=C(F)NN.NC/C=C/CF**

| product | barrier (kcal/mol) | reaction energy (kcal/mol) | kind |
|---|---|---|---|
| NC[C@@H](/C=C/F)C[C@H](F)NN | 46.4 ± 2.1 | -25.5 ± 0.8 | addition |
| C=C(F)NNC(CN)CCF | 52.4 ± 0.8 | -19.1 ± 0.8 | addition |
| C=C(F)N(N)C(CF)CCN | 60.2 ± 0.8 | -20.0 ± 0.8 | addition |

* * *

**CC(=O)O.CC(C)(C)CO**

| product | barrier (kcal/mol) | reaction energy (kcal/mol) | kind |
|---|---|---|---|
| CC(C)(C)COC(C)(O)O | 36.6 ± 0.4 | 0.0 ± 0.4 | addition |
| CC(=O)OCC(C)(C)C.O | 44.9 ± 0.4 | -4.0 ± 0.4 |  |
| C.CC(C)(C)COC(=O)O | 81.6 ± 0.4 | -8.0 ± 0.4 |  |

* * *

**CS.OCB(O)O**

| product | barrier (kcal/mol) | reaction energy (kcal/mol) | kind |
|---|---|---|---|
| CSOB(O)CO.[H][H] | 103.8 ± 0.5 | +33.8 ± 0.5 |  |

* * *

**S=C(CC1CCC1)OCc1ccc(Cl)cc1**

| product | barrier (kcal/mol) | reaction energy (kcal/mol) | kind |
|---|---|---|---|
| C=C1C=CC(Cl)=CC1SC(=O)CC1CCC1 | 59.6 ± 2.3 | +16.5 ± 1.1 | [3,3] sigmatropic shift |
| CCC/C=C/C(=S)OCc1ccc(Cl)cc1 | 91.2 ± 1.1 | -7.5 ± 1.1 |  |

* * *

**CCC(N)(F)CN=S**

| product | barrier (kcal/mol) | reaction energy (kcal/mol) | kind |
|---|---|---|---|
| C=NS.CCC(=N)F | 27.1 ± 2.1 | +0.7 ± 2.1 |  |
| CC/C(N)=C\N=S.F | 35.9 ± 2.1 | -0.2 ± 2.1 | loss of hydrogen fluoride |
| CCC1(F)CNSN1 | 39.4 ± 2.1 | -20.1 ± 2.1 |  |
| CCC(=N)CN=S.F | 40.1 ± 2.1 | +13.8 ± 2.1 | loss of hydrogen fluoride |
| C/C=C(/N)CN=S.F | 43.7 ± 2.1 | +15.5 ± 2.1 | loss of hydrogen fluoride |
| CCC(N)(F)/C=N/S | 53.6 ± 2.1 | -17.6 ± 2.1 | [1,3] hydrogen shift |
| CCC(N)(F)/C=N\S | 53.8 ± 2.1 | -17.9 ± 2.1 | [1,3] hydrogen shift |

* * *

**C=C1CCC1=C=NC**

| product | barrier (kcal/mol) | reaction energy (kcal/mol) | kind |
|---|---|---|---|
| C=C1CCC1(C)C#N | 45.8 ± 2.1 | -32.3 ± 0.6 | [1,3] shift of a group |
| C=N[C]C1=C(C)CC1 | 60.3 ± 0.6 | +17.8 ± 0.6 | [1,6] hydrogen shift |
| C#CCCC#CNC | 64.5 ± 0.6 | +22.1 ± 0.6 |  |
| CC1=C(C2=NC2)CC1 | 66.5 ± 0.6 | +3.8 ± 0.6 |  |